Calculated reactions, lowest barriers found (electronic energies, gas phase; products apart; closed-shell steps only; machine-learned potential)

product, barrier, reaction energy (kJ/mol)

From CC=C=C(C=O)C(C)CCC
C=C/C=C(\C=O)C(C)CCC	315 ± 2	-39 ± 2  ([1,3] hydrogen shift)


From O=NOCC(=O)CS
O=NSCC(=O)CO	123 ± 2	-52 ± 2
O=NOCC1(O)CS1	162 ± 2	+28 ± 2
N=O.O=CC(=O)CS	176 ± 2	+61 ± 2
O=NOC/C(O)=C\S	278 ± 2	+37 ± 2  ([1,3] hydrogen shift)
O=NO/C=C(/O)CS	284 ± 2	+36 ± 2  ([1,3] hydrogen shift)
C=S.O=CCON=O	311 ± 9	+136 ± 2


From C=C=CC(O)C(=O)O
C=C/C=C/O.O=C=O	165 ± 1	-96 ± 1  (loss of carbon dioxide)
C#CC.O=CC(=O)O	182 ± 2	+80 ± 1
C=C=CC=O.O.[C-]#[O+]	245 ± 1	+98 ± 1
C=C1CC(O)C(=O)O1	274 ± 1	-91 ± 1
C=C=CCO.O=C=O	339 ± 1	-18 ± 1  (loss of carbon dioxide)


From CC(=O)OCC(=O)CC(C)(C)C
C=C1OCC(O)(CC(C)(C)C)O1	240 ± 2	+95 ± 2
CC(=O)O/C=C(/O)CC(C)(C)C	282 ± 2	+50 ± 2  ([1,3] hydrogen shift)
CC(=O)OC/C(O)=C/C(C)(C)C	306 ± 2	+38 ± 2  ([1,3] hydrogen shift)
CC(C)(C)CC(=O)C=O.C[C]O	426 ± 2	+352 ± 2


From CC1(Cl)ONC=C=C1O
CC(=O)Cl.N=CC#CO	79 ± 3	-126 ± 3  (retro-[4+2] cycloaddition)
CC1(Cl)ONC=CC1=O	95 ± 3	-210 ± 3  ([1,3] hydrogen shift)
C#C/C(O)=C(/C)Cl.N=O	157 ± 3	+101 ± 3  (retro-[4+2] cycloaddition)


From C=C(C)C/C(CC=S)=N/SC
C=C1C/C(=N/SC)CC(S)C1	93 ± 3	-78 ± 3


From CC(=O)C1=C2[C@H]1[C@@]2(C)Br
CC(=O)C1=C[C@]2(Br)C[C@H]12	147 ± 3	-116 ± 3
Br.CC(=O)C1=C2C(C)=C12	225 ± 9	+170 ± 3  (loss of hydrogen bromide)


From CC1(O)OCSN=C1NN
CC(=O)/C(=N\SCO)NN	182 ± 3	+30 ± 3
C/C(O)=C(\N=S)NN.C=O	230 ± 9	+170 ± 9  (retro-[4+2] cycloaddition)
CC1(O)OCSN/C1=N/N	233 ± 3	+33 ± 3  ([1,3] hydrogen shift)
CC(=O)OCS/N=C/NN	302 ± 3	-16 ± 3
C=C(O)/C(=N\SCO)NN	305 ± 3	+64 ± 3
C.NNC1=NSCOC1=O	356 ± 3	+10 ± 3  (loss of methane)


From CN(C)CC(=O)COC(F)(F)F
C=C(O)COC(F)(F)F.C=NC	234 ± 4	+95 ± 4
CN(C)C/C(O)=C\OC(F)(F)F	285 ± 4	+25 ± 4  ([1,3] hydrogen shift)
CN(C)/C=C(/O)COC(F)(F)F	289 ± 4	+35 ± 4  ([1,3] hydrogen shift)


From N#CCCC(=O)CC=O
O=C1CC=C=NC(O)C1	226 ± 3	+137 ± 3
N=C1CCC(=O)C=CO1	242 ± 3	+23 ± 3
N#C[C@H]1C[C@]1(O)CC=O	322 ± 9	+89 ± 3


From FC1=CCC1S
C=C/C(F)=C/S	131 ± 2	-49 ± 2  (ring opening)
F[C@]12CC[C@H]1S2	236 ± 2	-7 ± 2
C/C=C(/F)C=S	289 ± 2	-45 ± 2


From N#CCC(=O)CC1CC1
N#C/C=C(\O)CC1CC1	278 ± 3	+12 ± 3  ([1,3] hydrogen shift)
C=C(C)CC(=O)CC#N	296 ± 9	-37 ± 3
N#CC/C(O)=C\C1CC1	298 ± 3	+44 ± 3  ([1,3] hydrogen shift)
C=C=N.O=C=CC1CC1	320 ± 3	+221 ± 3
O=C(CC1CC1)C1C=N1	347 ± 9	+174 ± 3
CC1CC1.N#CC=C=O	366 ± 3	+117 ± 3
N=C1CC(=O)CC12CC2	391 ± 3	-14 ± 3